Lowest calculated barriers found (gas phase, electronic energies; relative to separate molecules; products apart, ions in contact; closed-shell steps only; from a machine-learned potential)

# CC1=NC(NO)C1

| product | reaction energy (kJ/mol) | barrier (kJ/mol) |
|---|---|---|
| C=C(C)/N=C/NO | -37 ± 2 | 118 ± 2 |
| C=C(C)/N=C\NO | -24 ± 2 | 172 ± 2 |
| CC(=N)C/C=N/O | -78 ± 2 | 218 ± 9 |
| CC(=N)C/C=N\O | -79 ± 2 | 250 ± 2 |

* * *

# COC(N)ONC=N

| product | reaction energy (kJ/mol) | barrier (kJ/mol) |
|---|---|---|
| COC=N.N=CNO | +41 ± 2 | 171 ± 2 |
| COC(N)O/N=C/N | -24 ± 2 | 189 ± 2 |
| COC(N)=O.N=CN | -240 ± 2 | 195 ± 2 |
| CO.N=CNOC=N | +63 ± 2 | 244 ± 2 |

* * *

# CC(C)(C)/[NH+]=C\CB(O)O

| product | reaction energy (kJ/mol) | barrier (kJ/mol) |
|---|---|---|
| C.CC(C)=[N+]=CCB(O)O | +89 ± 3 | 346 ± 3 |

* * *

# O=C=CC(=O)S.S=CC1CCS1

| product | reaction energy (kJ/mol) | barrier (kJ/mol) |
|---|---|---|
| O=C(S)CC(=O)S/C=C1/CCS1 | -124 ± 4 | 129 ± 4 |
| O=C(/C=C(/O)S)C(=S)C1CCS1 | -72 ± 4 | 291 ± 9 |

* * *

# CC1CCN=C1Br

| product | reaction energy (kJ/mol) | barrier (kJ/mol) |
|---|---|---|
| CC1(Br)C=NCC1 | 0 ± 2 | 345 ± 9 |
| BrC1=CCC=N1.C | +92 ± 2 | 345 ± 2 |
| C/C=N\C(Br)=C\C | +85 ± 2 | 383 ± 2 |
| C=NC(Br)=C(C)C | +72 ± 2 | 403 ± 2 |
| C=NC(Br)C(=C)C | +87 ± 2 | 407 ± 2 |
| C=CC(C)(Br)N=C | +89 ± 2 | 450 ± 9 |

* * *

# CNC=C=C(C)C([SiH3])CN

| product | reaction energy (kJ/mol) | barrier (kJ/mol) |
|---|---|---|
| C=N.CN/C=C\C(C)=C\[SiH3] | +26 ± 3 | 183 ± 3 |
| CC#CCNC.N/C=C/[SiH3] | +74 ± 3 | 224 ± 3 |
| C#C[C@H](C)[C@H]([SiH3])CN.C=N | +94 ± 3 | 235 ± 3 |